Loss of formaldehyde, calculated (gas phase, no zero-point energy; products apart; closed-shell steps only)

barrier, reaction energy in kJ/mol
CO/C(F)=N/C(C)(CO)OC | C=O.COC(F)/N=C(/C)CO | 227 ± 3 | 97 ± 3
CO/C(F)=N/C(C)(CO)OC | C=O.COC(F)/N=C(\C)CO | 220 ± 3 | 88 ± 3
CON(/C=N/S)C(=O)N=N | C=O.N=NC(=O)/N=C/NS | 186 ± 3 | -86 ± 3
COCNOCC(C)Cl | C=O.CNOCC(C)Cl | 317 ± 3 | 48 ± 3
OOCCc1ccc(Cl)cc1 | C=O.OCc1ccc(Cl)cc1 | 220 ± 9 | -148 ± 3
COC(CN)/N=C/CCCl | C=O.NC/C=N/CCCCl | 193 ± 3 | 62 ± 3
COCO[SiH2]CCO | C=O.COCO[SiH2]C | 385 ± 3 | 67 ± 2
CCC(=C=S)C(N)OC | C=O.CC/C(C=S)=C\N | 174 ± 3 | -3 ± 3
CSC(C)(C#N)COC=O | C=O.CSC(C)(C#N)C=O | 406 ± 3 | 141 ± 3
COC(=C=C(C)CO)C(C)C | C=O.CC(C)C#CC(C)CO | 222 ± 2 | 56 ± 2
CN=C=C=C(S)CO | C/N=C/C#CS.C=O | 196 ± 2 | 75 ± 2
COC1SSS1 | C=O.[S-]SC=[SH+] | 242 ± 3 | 66 ± 2
C#CSCOC=C | C=CC=C=S.C=O | 231 ± 9 | -29 ± 2
COC(CN)/N=C/CCCl | C=O.NC/C=N\CCCCl | 220 ± 3 | 72 ± 3
C#C[C@@H](C)C[C@@H](/C=C/C)OC | C#CC(C)C/C=C/CC.C=O | 223 ± 2 | 51 ± 2